Loss of propene, calculated (electronic energies, gas phase; products apart; closed-shell steps only; ±2 kJ/mol)

barrier, reaction energy in kJ/mol
C=CCOC/N=C/C>>C/C=N/C=O.C=CC  182  -14
CCC(P)C(C)C>>C=CC.CCCP  445  95
C=CCC(N)(O)CF>>C=CC.N=C(O)CF  238  52
CCCN(C=N)C=O>>C=CC.N=CNC=O  365  82
CCCN(C=N)C=O>>C=CC.N/C=N\C=O  272  89
CCCN(C=N)C=O>>C=CC.N=C/N=C\O  326  119